Reactions found by calculation (gas phase, no zero-point energy; products apart; closed-shell steps only; machine-learned potential)

reactant: F[C:3](F)=[C:2](Br)C[CH3:1]
product: F[CH:3](F)[C:2]1(Br)C[CH2:1]1
bonds: broken C1–H4; formed C1–C2, C3–H4
barrier: 325 ± 9 kJ/mol
reaction energy: 1 ± 2 kJ/mol

reactant: C[CH2:1][C:2](=C(F)F)[Br:3]
product: C[CH:1]=[C:2]=C(F)F.[BrH:3]
bonds: broken C1–H4, C2–Br3; formed Br3–H4
barrier: 331 ± 2 kJ/mol
reaction energy: 143 ± 2 kJ/mol

reactant: F[C:2](=C(Br)C[CH3:1])[F:3]
product: F[C:2]1=C(Br)C[CH2:1]1.[FH:3]
bonds: broken C1–H4, C2–F3; formed C1–C2, F3–H4
barrier: 450 ± 2 kJ/mol
reaction energy: 76 ± 2 kJ/mol